Isomers by computed energy, kJ/mol (electronic energies, gas phase; best shapes found)

C[C+](C)CC(F)(F)F < CC[C+](C)C(F)(F)F < CC(C)(F)C[C+](F)F
0, 55 ± 2, 62 ± 2

CSSC1=CS[SiH](C)OC1=O < C=C(SSC)C(=O)O[Si](C)=S < CSSC1=C([O-])O[Si](C)=[S+]C1
0, 42 ± 3, 201 ± 9

C=C(F)CCl < C=CC(F)Cl < F/C=C/CCl < FC/C=C/Cl < F[C@@H]1C[C@H]1Cl < F[C@@H]1C[C@@H]1Cl
0, 5 ± 1, 8 ± 1, 12 ± 1, 49 ± 1, 58 ± 1

C=NC(=O)C#CC(C)=N < C=NC(=O)C#CC(=C)N < C=C1C#CC(=O)NCN1 < C=NCC(N)=C=C=C=O < C=NC(O)=C=C1C=C1N < C=NC(O)=C=C1NC1=C < C=NC1=C=C=C(N)CO1
0, 9 ± 3, 19 ± 3, 80 ± 3, 190 ± 3, 201 ± 3, 233 ± 3

C[C+](C)CC(F)F < CC(C)C[C+](F)F < C[CH+]C(C)C(F)F < CC[C+](C)C(F)F
0, 33 ± 2, 44 ± 2, 46 ± 2

C[C@@H](F)[C@@H](C)Cl < CC(C)(Cl)CF < CC(C)C(F)Cl
0, 2 ± 2, 7 ± 2

CC1CCNC1=C=S < CCNC1=CCC1=S < C=C/C(C=S)=N\CC < C=CC(=C=S)NCC < C/C=C(/C#[S+])[N-]CC
0, 27 ± 2, 34 ± 2, 59 ± 2, 209 ± 3

F[C@@]12[C]S[C@@](Br)(CO1)[C@H](Cl)C2 < F[C@H]1[C]S[C@]2(Br)[C@H](Cl)CO[C@H]12 < FC#CS[C@@]1(Br)COC[C@H]1Cl
0, 28 ± 3, 69 ± 3

CC#CC#C/C=C/CCl < C=C(Cl)CC#CC#CC < CC#CC#C[C@@H]1C[C@H]1Cl
0, 12 ± 3, 40 ± 3

CC(N)C(O)(O)N=O < CC(N)C(=O)N(O)O < C/C(N)=C(\O)N(O)O < C[C@@H]1N[C@]1([O-])[NH+](O)O
0, 80 ± 2, 145 ± 2, 252 ± 2